Loss of methanethiol, calculated reaction energy (gas phase, no zero-point energy; products apart; closed-shell steps only; from a machine-learned potential, ±0.6 kcal/mol)

(reaction energy; kcal/mol)
CCC(C)(/C=C\O)SC>>CC/C(C)=C/C=O.CS  14.3
CSC(/C=C(/C)O)CCl>>CC(=O)/C=C\CCl.CS  16.1
CS[C@@]1(O)N[C@@H](C)[C@H]1N>>CS.C[C@@H]1N=C(O)[C@@H]1N  16.0
CSC(/C=C(/C)O)CCl>>C=C(O)/C=C/CCl.CS  24.2
CC1(CS)NCCOC1=O>>CC1=NCCOC1=O.CS  14.8
C=C(SC)C(N)(N)Br>>C#CC(N)(N)Br.CS  40.2